Computed reactions, easiest found (gas phase, no zero-point energy; ±2 kJ/mol)

From C=CC1=NC(C)C=C1

| product | barrier (kJ/mol) | reaction energy (kJ/mol) | kind |
|---|---|---|---|
| C=CC1=CCC(C)=N1 | 117 | -8 | [1,5] hydrogen shift |
| C=CC1=CC(C)C=N1 | 181 | 14 | [1,5] shift of a group |
| C=Cc1cccn1C | 225 | -25 | [1,5] shift of a group |